Easiest reactions found, calculated (electronic energies, gas phase; reactants and products apart; closed-shell steps only; machine-learned potential)

CC(=O)C1=C=C(S)OC=CC1
1. CC(=O)[C@@]1(C#CS)C[C@@H]1C=O; activation energy 24.4 ± 0.8 kcal/mol, ΔE -5.8 ± 0.8 kcal/mol  ([3,3] sigmatropic shift)
2. CC(=O)C(=C=C=S)CCC=O; activation energy 52.4 ± 0.8 kcal/mol, ΔE -15.1 ± 0.8 kcal/mol
3. CC1=C2C[C@@H](O1)[C@@H]1OC(S)=C21; activation energy 85.2 ± 0.8 kcal/mol, ΔE 61.1 ± 0.8 kcal/mol

FC(F)c1ccco1.P
1. FC(F)[C@@H]1C=C[C@@H](P)O1; activation energy 43.8 ± 0.6 kcal/mol, ΔE -5.6 ± 0.6 kcal/mol  (addition)
2. FC(F)C1(P)C=CCO1; activation energy 44.7 ± 0.6 kcal/mol, ΔE -4.9 ± 0.6 kcal/mol  (addition)
3. FC(F)[C@@H]1OC=C[C@H]1P; activation energy 47.8 ± 2.1 kcal/mol, ΔE -8.0 ± 0.6 kcal/mol  (addition)
4. FC(F)C1=CC(P)CO1; activation energy 47.9 ± 2.1 kcal/mol, ΔE -5.9 ± 0.6 kcal/mol  (addition)
5. FC(F)C1(P)CC=CO1; activation energy 54.2 ± 0.6 kcal/mol, ΔE -7.7 ± 0.6 kcal/mol  (addition)
6. FC(F)C1=CCC(P)O1; activation energy 54.5 ± 0.6 kcal/mol, ΔE -5.6 ± 0.6 kcal/mol  (addition)

CNC.O=CCF
1. CN(C)C(O)CF; activation energy 18.1 ± 0.5 kcal/mol, ΔE -18.0 ± 0.5 kcal/mol  (addition)
2. CN(C)C1CO1.F; activation energy 34.4 ± 0.5 kcal/mol, ΔE 6.9 ± 0.5 kcal/mol
3. C[NH+](C)C(O)[CH-]F; activation energy 53.4 ± 0.5 kcal/mol, ΔE 42.4 ± 0.5 kcal/mol  (addition)
4. CN(C)C(=O)CF.[H][H]; activation energy 54.9 ± 0.5 kcal/mol, ΔE -7.5 ± 0.5 kcal/mol
5. CF.CN(C)C=O; activation energy 57.4 ± 0.5 kcal/mol, ΔE -19.5 ± 0.5 kcal/mol
6. CNC(CF)OC; activation energy 61.4 ± 0.5 kcal/mol, ΔE -12.5 ± 0.5 kcal/mol

CC[C@@](C)(N)[C@H](O)C=O
1. C/C=C(\C)N.O/C=C/O; activation energy 53.5 ± 0.6 kcal/mol, ΔE 35.0 ± 0.6 kcal/mol
2. CC[C@@](C)(N)[C@@H]1O[C@@H]1O; activation energy 54.8 ± 0.6 kcal/mol, ΔE 11.7 ± 0.6 kcal/mol
3. CCC(C)(N)C=O.[C-]#[O+].[H][H]; activation energy 65.8 ± 0.7 kcal/mol, ΔE 27.0 ± 0.6 kcal/mol
4. C=C(CC)C(O)C=O.N; activation energy 74.1 ± 0.6 kcal/mol, ΔE 17.3 ± 0.6 kcal/mol  (loss of ammonia)
5. C[CH-][C@@](C)([NH3+])[C@H](O)C=O; activation energy 75.5 ± 0.6 kcal/mol, ΔE 74.4 ± 0.6 kcal/mol  ([1,3] hydrogen shift)
6. CCC(C)(N)/C(O)=C\O; activation energy 82.4 ± 0.6 kcal/mol, ΔE 9.7 ± 0.6 kcal/mol  ([1,3] hydrogen shift)
7. C[C@@]1(N)CC[C@H](O)[C@H]1O; activation energy 82.5 ± 0.7 kcal/mol, ΔE -2.5 ± 0.6 kcal/mol
8. CCC(C)(N)C=C=O.O; activation energy 87.4 ± 0.6 kcal/mol, ΔE 14.0 ± 0.6 kcal/mol  (loss of water)
9. CCC(C)N.O=CC=O; activation energy 97.7 ± 0.6 kcal/mol, ΔE 24.0 ± 0.6 kcal/mol

[N-]=[N+]=N.c1coc(C2CC2)c1
1. C1=C(C2CC2)O[C@@H]2NN=N[C@H]12; activation energy 27.2 ± 0.8 kcal/mol, ΔE -13.4 ± 0.8 kcal/mol  ([3+2] cycloaddition)
2. C1=C(C2CC2)O[C@@H]2N=NN[C@H]12; activation energy 28.4 ± 0.8 kcal/mol, ΔE -10.3 ± 0.8 kcal/mol  ([3+2] cycloaddition)
3. [N-]=[N+]=NC1C=C(C2CC2)OC1; activation energy 28.6 ± 0.8 kcal/mol, ΔE -2.0 ± 0.8 kcal/mol  (addition)
4. C1=C[C@@H]2NN=N[C@]2(C2CC2)O1; activation energy 29.2 ± 0.8 kcal/mol, ΔE -10.2 ± 0.8 kcal/mol  ([3+2] cycloaddition)
5. C1=C[C@@H]2N[C@]2(C2CC2)O1.N#N; activation energy 38.3 ± 0.8 kcal/mol, ΔE -40.0 ± 0.8 kcal/mol

C[C@@]12CN[C@@H]1ON2
1. CC(=N)CNC=O; activation energy 31.8 ± 2.2 kcal/mol, ΔE -80.1 ± 0.5 kcal/mol
2. CC1(N[O-])C=[NH+]C1; activation energy 46.6 ± 2.1 kcal/mol, ΔE 24.9 ± 0.5 kcal/mol  (ring opening)
3. CC1(NO)C=NC1; activation energy 56.3 ± 0.5 kcal/mol, ΔE -7.8 ± 0.5 kcal/mol

CC(C=S)C(C)(C)C
1. C/C=C\S.C=C(C)C; activation energy 47.0 ± 0.6 kcal/mol, ΔE 22.4 ± 0.6 kcal/mol
2. C/C(=C\S)C(C)(C)C; activation energy 62.5 ± 0.6 kcal/mol, ΔE -1.3 ± 0.6 kcal/mol  ([1,3] hydrogen shift)
3. C=CC(C)(C)C.C=S; activation energy 65.5 ± 2.1 kcal/mol, ΔE 28.8 ± 0.6 kcal/mol
4. C[C@@H]1[C@H](S)CC1(C)C; activation energy 69.2 ± 0.6 kcal/mol, ΔE 2.2 ± 0.6 kcal/mol
5. CC(C)(C)[C@@H]1C[C@@H]1S; activation energy 74.0 ± 2.1 kcal/mol, ΔE 9.9 ± 0.6 kcal/mol

OCc1ccco1.c1ccncc1
1. OC[C@@]12OC=C[C@@H]1[C@H]1C=C[C@@H]2N=C1; activation energy 36.4 ± 0.9 kcal/mol, ΔE 7.2 ± 0.9 kcal/mol  ([4+2] cycloaddition)
2. OCc1occc1C1C=CCN=C1; activation energy 61.2 ± 1.0 kcal/mol, ΔE 9.1 ± 0.9 kcal/mol  (addition)
3. C1=CC(OCc2ccco2)CN=C1; activation energy 71.1 ± 0.9 kcal/mol, ΔE 18.1 ± 0.9 kcal/mol  (addition)

C=O.C=[N+](C)[O-]
1. CN1COCO1; activation energy 5.4 ± 0.4 kcal/mol, ΔE -21.9 ± 0.5 kcal/mol  ([3+2] cycloaddition)
2. C=[N+]([O-])CCO; activation energy 18.6 ± 0.5 kcal/mol, ΔE -22.9 ± 0.4 kcal/mol  (addition)

CN(C)C.O=CC1CC1
1. C[N+](C)(C)CC/C=C\[O-]; activation energy 55.2 ± 0.6 kcal/mol, ΔE 12.8 ± 0.6 kcal/mol

O.O=C(O)Cc1ccco1
1. OC(O)(O)Cc1ccco1; activation energy 42.1 ± 0.4 kcal/mol, ΔE 0.1 ± 0.4 kcal/mol  (addition)
2. O=C(O)CC1=CCC(O)O1; activation energy 59.0 ± 0.4 kcal/mol, ΔE -4.1 ± 0.4 kcal/mol  (addition)
3. O=C(O)CC1(O)CC=CO1; activation energy 59.2 ± 0.4 kcal/mol, ΔE -2.9 ± 0.4 kcal/mol  (addition)
4. O=C(O)C[C@@H]1OC=C[C@H]1O; activation energy 61.7 ± 0.4 kcal/mol, ΔE 3.7 ± 0.4 kcal/mol  (addition)
5. O=C(O)CC1=CC(O)CO1; activation energy 62.1 ± 0.4 kcal/mol, ΔE 3.2 ± 0.4 kcal/mol  (addition)

Br.O=CC1CCC1
1. OC(Br)C1CCC1; activation energy 14.4 ± 0.5 kcal/mol, ΔE -14.0 ± 0.5 kcal/mol  (addition)
2. C1CCC1.O=CBr; activation energy 50.8 ± 0.5 kcal/mol, ΔE 2.3 ± 0.5 kcal/mol